[3+2] cycloaddition, calculated (gas phase, no zero-point energy; relative to the pair in contact; ±4 kJ/mol)

barrier in kJ/mol
O=C1C=CC(=O)C(CF)=C1.[N-]=[N+]=[N-]>>O=C1C=CC(=O)[C@@]2(CF)N=N[N-][C@@H]12  63
O=C1C=CC(=O)C(CF)=C1.[N-]=[N+]=[N-]>>O=C1C=CC(=O)[C@@]2(CF)[N-]N=N[C@@H]12  63
N#CCC1=CC(=O)C=CC1=O.[N-]=[N+]=[N-]>>N#CC[C@@]12N=N[N-][C@@H]1C(=O)C=CC2=O  66
O=C1C=CC(=O)C(CF)=C1.[N-]=[N+]=[N-]>>O=C1C(CF)=CC(=O)[C@@H]2[N-]N=N[C@H]12  71
O=C1C=CC(=O)C=C1.[N-]=[N+]=[N-]>>O=C1C=CC(=O)[C@@H]2N=N[N-][C@H]12  74
CC(=O)CC1=CC(=O)C=CC1=O.[N-]=[N+]=[N-]>>CC(=O)CC1=CC(=O)[C@@H]2[N-]N=N[C@@H]2C1=O  75
N#CCC1=CC(=O)C=CC1=O.[N-]=[N+]=[N-]>>N#CCC1=CC(=O)[C@@H]2[N-]N=N[C@@H]2C1=O  80
O=C1C=CC(=O)C(CF)=C1.[N-]=[N+]=[N-]>>O=C1C(CF)=CC(=O)[C@@H]2N=N[N-][C@H]12  80
O=C1C=CC(=O)C(CF)=C1.[N-]=[N+]=[N-]>>O=C1C=CC2(N=N[N-]O2)C(CF)=C1  111